[R]C=CC=C with hydrogen sulfide (addition): calculated barriers for 6 substituents R (electronic energies, gas phase; relative to separate molecules; lowest routes found; machine-learned potential, ±0.6 kcal/mol)

R = acetamido: C=C/C=C/NC(C)=O.S → CC(=O)NC/C=C\CS

| R | barrier (kcal/mol) | reaction energy (kcal/mol) |
|---|---|---|
| cyano | 35.9 | -13.9 |
| silyl | 36.5 | -17.1 |
| 4-fluorophenyl | 36.7 | -12.9 |
| 4-methylphenyl | 36.7 | -12.8 |
| methyl | 37.3 | -15.4 |
| acetamido | 38.7 | -12.2 |